Easiest reactions found, calculated (electronic energies, gas phase; products apart; closed-shell steps only; from a machine-learned potential, ±3 kJ/mol)

reaction, reaction energy, barrier (kJ/mol)
CCC(C)(F)N(S)C(C)=C=O>>CCC(C)(F)[N+](=S)/C(C)=C/[O-],-33,92
CCC(C)(F)N(S)C(C)=C=O>>CC[C@](C)(F)N1SC(=O)[C@@H]1C,-106,186
CCC(C)(F)N(S)C(C)=C=O>>CC[C@]1(F)C[C@@](C)(C=O)N1S,-44,206
CCCC#CC(=O)C(C)Cl>>C=C.C=C=CC(=O)C(C)Cl,109,248
CCCC#CC(=O)C(C)Cl>>C=CC(=O)C#CCCC.Cl,71,253
CCCC#CC(=O)C(C)Cl>>CCC=C=C=C(O)C(C)Cl,67,262
CCCC#CC(=O)C(C)Cl>>CCCC#C/C(O)=C(/C)Cl,28,285